Easiest reactions found, calculated (gas phase, electronic energies; reactants and products apart; closed-shell steps only; from a machine-learned potential)

reactant: O=CSC1CCOC1
product: C1=COCC1.OC=S
reaction energy: 22.8 ± 0.6 kcal/mol
barrier: 55.9 ± 0.6 kcal/mol

reactant: O=CSC1CCOC1
product: SC1CCOC1.[C-]#[O+]
reaction energy: 6.7 ± 0.6 kcal/mol
barrier: 60.7 ± 0.6 kcal/mol

reactant: O=CSC1CCOC1
product: C1=CCOC1.OC=S
reaction energy: 26.2 ± 0.6 kcal/mol
barrier: 77.7 ± 0.6 kcal/mol

reactant: O=CSC1CCOC1
product: C=C(CCO)SC=O
reaction energy: 8.4 ± 0.6 kcal/mol
barrier: 80.1 ± 0.6 kcal/mol

reactant: O=CSC1CCOC1
product: C=CC(CO)SC=O
reaction energy: 9.8 ± 0.6 kcal/mol
barrier: 83.5 ± 0.6 kcal/mol

reactant: C#CC#CSC.CC1=NCC1S
product: CSC=C=C=CSC1CN=C1C
reaction energy: -29.8 ± 0.8 kcal/mol
barrier: 36.6 ± 0.9 kcal/mol

reactant: CO[C@H]1O[C@H](Br)C1=S
product: COC(Br)C(=S)C=O
reaction energy: -14.4 ± 0.6 kcal/mol
barrier: 24.8 ± 0.6 kcal/mol

reactant: CO[C@H]1O[C@H](Br)C1=S
product: CO[C@@H]1S[C@H]1C(=O)Br
reaction energy: -24.6 ± 0.6 kcal/mol
barrier: 49.4 ± 0.6 kcal/mol

reactant: CO[C@H]1O[C@H](Br)C1=S
product: CO[C@H]1O[C@@]12S[C@H]2Br
reaction energy: 11.2 ± 0.6 kcal/mol
barrier: 54.0 ± 2.1 kcal/mol

reactant: C/N=C(/O)C=C(C)C
product: CNC(=O)C=C(C)C
reaction energy: -13.9 ± 0.6 kcal/mol
barrier: 30.4 ± 0.6 kcal/mol

reactant: C/N=C(/O)C=C(C)C
product: C=N/C(O)=C\C(C)C
reaction energy: 10.9 ± 0.6 kcal/mol
barrier: 42.5 ± 0.6 kcal/mol

reactant: C/N=C(/O)C=C(C)C
product: C=C(C)/C=C(/O)NC
reaction energy: 12.2 ± 0.6 kcal/mol
barrier: 47.5 ± 0.6 kcal/mol

reactant: C/N=C(/O)C=C(C)C
product: CN1C(O)=CC1(C)C
reaction energy: 23.8 ± 0.6 kcal/mol
barrier: 60.8 ± 0.6 kcal/mol

reactant: C/N=C(/O)C=C(C)C
product: C=C(C)C=C=NC.O
reaction energy: 30.7 ± 0.6 kcal/mol
barrier: 67.3 ± 0.6 kcal/mol

reactant: C/N=C(/O)C=C(C)C
product: C/N=C1/OC1C(C)C
reaction energy: 27.1 ± 0.6 kcal/mol
barrier: 72.7 ± 0.6 kcal/mol

reactant: C/N=C\C(=O)O.CC(O)(P)CO
product: C/N=C\OC(C)(P)CO.O=CO
reaction energy: 3.2 ± 0.8 kcal/mol
barrier: 70.7 ± 0.8 kcal/mol

reactant: C/N=C\C(=O)O.CC(O)(P)CO
product: C/N=C\C=O.CC(O)(CO)PO
reaction energy: 5.7 ± 0.8 kcal/mol
barrier: 71.8 ± 0.8 kcal/mol

reactant: CP1C=C(C=O)CC[SiH2]1
product: CP1[SiH2]CCC2=COC21
reaction energy: 30.6 ± 0.6 kcal/mol
barrier: 54.0 ± 0.6 kcal/mol

reactant: CP1C=C(C=O)CC[SiH2]1
product: C/P=C/C1=CO[SiH2]CC1
reaction energy: -9.9 ± 0.6 kcal/mol
barrier: 66.6 ± 0.7 kcal/mol

reactant: CP1C=C(C=O)CC[SiH2]1
product: CP1[C@H]2/C(=C/O)CC[Si@H]21
reaction energy: 15.8 ± 0.6 kcal/mol
barrier: 78.3 ± 0.7 kcal/mol

reactant: CP1C=C(C=O)CC[SiH2]1
product: CP1CC2=CO[SiH]1CC2
reaction energy: 6.4 ± 0.6 kcal/mol
barrier: 98.2 ± 0.6 kcal/mol

reactant: C#CC1(C)CO1.CP(N)CF
product: C=C(NP(C)CF)C1(C)CO1
reaction energy: -37.0 ± 0.8 kcal/mol
barrier: 77.7 ± 0.8 kcal/mol

reactant: C=C=C(OC)OCC(N)[SiH3]
product: C=CC(=O)OC.N=CC[SiH3]
reaction energy: -38.4 ± 0.7 kcal/mol
barrier: 48.0 ± 0.7 kcal/mol

reactant: C=C=C(OC)OCC(N)[SiH3]
product: CC#COC.NC([SiH3])C=O
reaction energy: 12.6 ± 0.7 kcal/mol
barrier: 51.9 ± 0.7 kcal/mol

reactant: C=C=C(OC)OCC(N)[SiH3]
product: C=O.CC#COCC(N)[SiH3]
reaction energy: 19.1 ± 0.7 kcal/mol
barrier: 54.3 ± 0.7 kcal/mol

reactant: C[C@]12CNCN(C1)[C@@H](S)S2
product: CC1(S)CNCN(C=S)C1
reaction energy: -2.6 ± 0.7 kcal/mol
barrier: 39.8 ± 0.7 kcal/mol

reactant: C[C@]12CNCN(C1)[C@@H](S)S2
product: CC12CNC[NH+](C1)C([S-])S2
reaction energy: 17.1 ± 0.7 kcal/mol
barrier: 49.0 ± 0.7 kcal/mol

reactant: C[C@]12CNCN(C1)[C@@H](S)S2
product: CC1=CNCN(C(S)S)C1
reaction energy: 16.2 ± 0.7 kcal/mol
barrier: 74.2 ± 0.7 kcal/mol

reactant: C[C@]12CNCN(C1)[C@@H](S)S2
product: CC1(C)CNCN=C(S)S1
reaction energy: 5.0 ± 0.7 kcal/mol
barrier: 121.5 ± 2.1 kcal/mol

reactant: CC(=O)C1C=C[NH+]=C1CN
product: CC(=O)[NH2+]Cc1ccc[nH]1
reaction energy: -3.0 ± 0.7 kcal/mol
barrier: 16.6 ± 0.7 kcal/mol

reactant: CC(=O)C1C=C[NH+]=C1CN
product: C[C@]1(O)[NH2+]CC2=NC=C[C@H]21
reaction energy: 12.8 ± 0.7 kcal/mol
barrier: 50.9 ± 0.7 kcal/mol

reactant: C[C@H]1C(=C=S)OB2N[C@@H]21
product: CC1[CH-][NH+]=BOC1=C=S
reaction energy: 12.5 ± 2.1 kcal/mol
barrier: 26.3 ± 0.8 kcal/mol

reactant: CC/C=C\C#CN=O
product: C/C=C/C=C=C=NO
reaction energy: -13.3 ± 0.6 kcal/mol
barrier: 35.5 ± 0.6 kcal/mol

reactant: CC/C=C\C#CN=O
product: O=NC=C=CC1CC1
reaction energy: -0.7 ± 0.6 kcal/mol
barrier: 58.7 ± 2.1 kcal/mol

reactant: CC/C=C\C#CN=O
product: CCC=C=C=C=NO
reaction energy: -1.6 ± 0.6 kcal/mol
barrier: 61.2 ± 0.6 kcal/mol

reactant: CC/C=C\C#CN=O
product: C=CC=C=C(C)N=O
reaction energy: -12.8 ± 0.6 kcal/mol
barrier: 71.6 ± 0.6 kcal/mol